Calculated reaction path (electronic energies, gas phase; ±0.5 kcal/mol)

CP(C)CC(O)Br → Br.CP(C)CC=O (loss of hydrogen bromide)

Reactant (Å):
C -0.6 0.6 0.2
C -2.0 0.4 -0.3
Br -2.5 -1.6 -0.2
P 0.7 -0.3 -0.8
C 1.1 -1.7 0.2
C 2.2 0.8 -0.3
O -2.8 1.1 0.5
H -0.4 1.6 0.2
H -0.5 0.2 1.3
H -2.1 0.6 -1.3
H 1.3 -1.5 1.2
H 0.3 -2.5 0.1
H 2.0 -2.2 -0.3
H 2.2 0.9 0.7
H 2.0 1.8 -0.8
H 3.1 0.4 -0.7
H -3.7 1.0 0.1

Transition state (Å), 24 kcal/mol above it:
C -0.4 1.1 -0.0
C -1.8 0.6 -0.2
Br -2.6 -1.9 -1.1
P 0.8 -0.2 -0.8
C 0.7 -1.5 0.4
C 2.3 0.7 -0.3
O -2.4 0.2 0.8
H -0.3 2.0 -0.6
H -0.2 1.2 1.0
H -2.3 0.6 -1.2
H 0.9 -1.1 1.4
H -0.2 -2.0 0.4
H 1.5 -2.2 0.2
H 2.3 0.9 0.8
H 2.4 1.6 -0.8
H 3.2 0.1 -0.5
H -3.2 -0.4 0.5

Product (Å), at 5 kcal/mol:
C -0.4 0.9 -0.1
C -1.6 0.1 -0.3
Br -4.7 -1.8 -1.1
P 1.1 -0.0 -0.7
C 1.2 -1.3 0.6
C 2.4 1.1 -0.1
O -2.2 -0.5 0.5
H -0.5 1.8 -0.7
H -0.3 1.1 1.0
H -2.0 0.1 -1.4
H 1.2 -0.8 1.6
H 0.3 -2.0 0.5
H 2.1 -1.9 0.5
H 2.2 1.4 0.9
H 2.3 2.0 -0.7
H 3.3 0.7 -0.3
H -3.7 -1.3 -0.2

Bond lengths, start to saddle to product (Å; atoms in order): C2–Br3 1.99, 2.77, 3.69; O7–H17 0.96, 1.00, 1.83; Br3–H17 2.89, 2.28, 1.44


C[C@]12CON[C@@]1(C)C2 → C=C(C)C/C(C)=[NH+]/[O-]

Reactant (Å):
C -0.2 -1.1 -1.5
C -0.2 -0.6 -0.1
C -1.4 -0.8 0.8
O -1.8 0.5 1.2
N -0.5 1.2 1.4
C 0.4 0.7 0.4
C 0.9 1.7 -0.6
C 1.1 -0.6 0.7
H 0.7 -0.8 -2.0
H -1.0 -0.6 -2.0
H -0.3 -2.2 -1.6
H -1.2 -1.5 1.6
H -2.3 -1.2 0.2
H -0.2 0.9 2.3
H 1.6 2.4 -0.0
H 1.5 1.3 -1.4
H 0.1 2.3 -1.0
H 2.0 -0.8 0.2
H 1.1 -0.9 1.7

Transition state (Å), 42 kcal/mol above it:
C -0.0 -1.1 -1.5
C -0.1 -0.9 -0.0
C -1.3 -1.0 0.6
O -1.7 1.1 1.2
N -0.4 1.1 1.5
C 0.5 0.8 0.6
C 0.6 1.7 -0.6
C 1.2 -0.5 0.7
H 1.0 -0.9 -1.9
H -0.8 -0.5 -2.0
H -0.2 -2.2 -1.7
H -1.4 -1.1 1.7
H -2.2 -1.3 0.1
H -0.2 0.7 2.4
H 1.3 2.6 -0.3
H 1.1 1.2 -1.5
H -0.3 2.1 -0.9
H 2.1 -0.7 0.2
H 1.2 -0.9 1.8

Product (Å), at -4 kcal/mol:
C -0.2 -1.3 -1.5
C -0.1 -1.3 -0.0
C -0.7 -2.3 0.7
O -1.0 2.8 1.5
N -0.4 1.6 1.5
C 0.3 1.1 0.5
C 0.5 2.0 -0.7
C 0.8 -0.3 0.7
H 0.8 -1.3 -2.0
H -0.6 -0.3 -1.8
H -0.8 -2.1 -1.9
H -0.7 -2.3 1.8
H -1.4 -3.0 0.2
H -0.6 1.0 2.3
H 0.9 2.9 -0.4
H 1.3 1.5 -1.3
H -0.4 2.1 -1.2
H 1.8 -0.4 0.3
H 0.8 -0.6 1.7

Bond lengths, start to saddle to product (Å; atoms in order): C2–C6 1.50, 1.90, 2.52; C3–O4 1.43, 2.17, 5.10